Loss of propene, calculated (gas phase, electronic energies; products apart; closed-shell steps only; from a machine-learned potential, ±0.02 eV)

reaction energy, barrier in eV
CCC(=C=NN)OC(C)C | C=CC.CCC(=O)/C=N\N | -0.50 | 1.98
CC(=S)C(C)(C)C(C)C | C=CC.CC(C)=C(C)S | 1.07 | 2.04
C=C1CC=C(CC)C1CCC | C=CC.CCC1=CCC(C)=C1 | 0.79 | 2.42
CC(C)N1C=CN1 | C1=NNC1.C=CC | 0.72 | 2.45
CC(C)/N=C(\F)Br | C=CC.N=C(F)Br | 0.89 | 3.22
CCCN(CC)[SiH2]C | C=CC.CCN[SiH2]C | 0.74 | 3.29